Calculated reactions, lowest barriers found (gas phase, electronic energies; products in contact; from a machine-learned potential, ±0.8 kcal/mol)

{
 "reactant": "CP(C)C(CS(C)(=O)=O)C(=O)[O-]",
 "reactions_kcal_mol": [
  {
   "product": "CP(C)/C(CS(C)(=O)=O)=C(/[O-])O",
   "reaction_energy": 12.2,
   "barrier": 47.9,
   "type": "[1,3] hydrogen shift"
  },
  {
   "product": "C=CP(C)C.CS(=O)[O-].O=C=O",
   "reaction_energy": 22.3,
   "barrier": 57.0
  },
  {
   "product": "CP(C)C1COC1=O.CS(=O)[O-]",
   "reaction_energy": 30.6,
   "barrier": 73.2
  },
  {
   "product": "COC(=O)C(CS(=O)[O-])P(C)C",
   "reaction_energy": 18.1,
   "barrier": 74.1,
   "type": "[1,5] shift of a group"
  }
 ]
}